Ring closure (ring of 5), calculated reaction energy and barrier (electronic energies, gas phase; machine-learned potential)

(reaction energy, barrier; kcal/mol)
- O=NC(=O)C(O)=S → [O-]c1no[s+]c1O: -3.7 ± 0.5, 11.0 ± 2.1
- CC(/N=C(\F)Br)=C1\CCCN1 → CC1=NC(F)(Br)[NH+]2CCC[C-]12: +18.1 ± 0.8, 25.0 ± 0.8
- N=CO/N=C\F → FC1[N-]OC=[NH+]1: +13.6 ± 0.4, 25.7 ± 0.4
- C=C=C(F)P(C)C(C)(C)NC → C=C1[C-](F)P(C)C(C)(C)[NH+]1C: +20.6 ± 0.8, 29.7 ± 0.8
- BC(=C)SN=C → [BH2-]=C1CCN=[S+]1: -8.1 ± 0.4, 31.7 ± 0.4
- C=C(C)NC#C/N=C\Br → CC1=[NH+][C-]=C(/N=C\Br)C1: +8.7 ± 0.6, 36.3 ± 0.6
- C=NC(=C=S)/C=C/CC → CCC1C=C(C#[S+])[N-]C1: +27.3 ± 2.1, 54.9 ± 2.2